Partners for O=C(O)CC1=CC(=O)NC1=O: lowest computed barriers found (electronic energies, gas phase; relative to separate molecules; ±1 kcal/mol)

- nitrone → CN1C[C@@]2(CC(=O)O)C(=O)NC(=O)[C@H]2O1 (barrier 9.3 kcal/mol, reaction energy -29.8 kcal/mol)
- formonitrile oxide → O=C(O)C[C@@]12ON=C[C@@H]1C(=O)NC2=O (barrier 10.8 kcal/mol, reaction energy -45.3 kcal/mol)
- vinyl alcohol → O=CC[C@@H]1C(=O)NC(=O)[C@H]1CC(=O)O (barrier 27.9 kcal/mol, reaction energy -35.5 kcal/mol)
- phosphaethene → CPOC1=NC(=O)C(CC(=O)O)=C1 (barrier 24.7 kcal/mol, reaction energy -14.9 kcal/mol)
- hydrazoic acid → O=C(O)C[C@@]12NN=N[C@@H]1C(=O)NC2=O (barrier 17.5 kcal/mol, reaction energy -22.5 kcal/mol)
- ammonia → [NH3+]C1C(=O)NC([O-])=C1CC(=O)O (barrier 19.2 kcal/mol, reaction energy 16.9 kcal/mol)
- pyridine → O=C(O)C[C@@]12C(=O)NC(=O)[C@@H]1[C@@H]1C=C[C@H]2N=C1 (barrier 23.1 kcal/mol, reaction energy -9.9 kcal/mol)